[R]CN=C=S with formaldehyde oxide ([3+2] cycloaddition): computed barriers for 5 substituents R (electronic energies, gas phase; relative to separate molecules; lowest routes found; ±0.7 kcal/mol)

R = dimethylphosphino: C=[O+][O-].CP(C)CN=C=S → CP(C)C/N=C1\OOCS1

R,barrier / kcal/mol,reaction energy / kcal/mol
dimethylphosphino,-1,-44
propargyl,-2,-47
isopropyl,-3,-45
H,-3,-46
mercapto,-5,-48